Substituent effects on [R]c1ccccn1 with hydrogen bromide (addition), computed (electronic energies, gas phase; relative to separate molecules; lowest routes found; ±0.03 eV)

R = phenyl: Br.c1ccc(-c2ccccn2)cc1 → BrC1C=C(c2ccccc2)N=CC1

| R | barrier (eV) | reaction energy (eV) |
|---|---|---|
| amino | 1.24 | +0.52 |
| trifluoromethyl | 2.05 | +0.47 |
| isopropyl | 1.80 | +0.46 |
| fluoro | 1.87 | +0.60 |
| 4-fluorophenyl | 1.71 | +0.46 |
| chloro | 1.90 | +0.55 |
| methylsulfonyl | 2.09 | +0.45 |
| dihydroxyboryl | 1.94 | +0.47 |
| trimethylsilyl | 1.87 | +0.42 |
| difluoromethyl | 2.00 | +0.48 |
| carbamoyl | 1.99 | +0.51 |
| methylthio | 1.62 | +0.59 |
| methoxy | 1.57 | +0.65 |
| phenyl | 1.72 | +0.45 |
| 2-hydroxyethyl | 1.93 | +0.48 |
| acetoxy | 1.81 | +0.57 |
| bromo | 1.91 | +0.55 |